Isomers by computed energy, kcal/mol (gas phase, electronic energies; best shapes found)

CC(F)CN[SiH3]  0
NCC(F)C[SiH3]  13 ± 1
[NH3+]C[C-](F)C[SiH3]  83 ± 1

CC(=O)CC(F)N(C)C  0
CN(C)C(F)/C=C/CO  19 ± 1
CN(C)C(F)/C=C\CO  20 ± 1
CN(C)[C@H](F)C[C@@H]1CO1  28 ± 1

N=C(Cl)C1C=NCN1  0
N=C/N=C\CC(=N)Cl  8 ± 1
ClC1C=CN=CNN1  24 ± 1
ClC1=CC=NCNN1  24 ± 1
ClC1=C[C]NCNN1  60 ± 1
ClC1C=C[N-]C[NH+]=N1  78 ± 2

C=NOC(=O)CO  0
C=NO/C(O)=C\O  23 ± 1
O/C=C1\OCNO1  23 ± 1
C=NOC1(O)CO1  28 ± 1